Substituent effects on [R]CP(=O)(O)O ([1,3] hydrogen shift), calculated (gas phase, no zero-point energy; lowest routes found; from a machine-learned potential, ±2 kJ/mol)

R = amino: NCP(=O)(O)O → NCP(=O)([O-])[OH2+]

| R | barrier (kJ/mol) | reaction energy (kJ/mol) |
|---|---|---|
| methyl | 185 | 133 |
| dimethylamino | 197 | 146 |
| amino | 187 | 118 |
| mercapto | 189 | 134 |
| 2-hydroxyethyl | 194 | 115 |
| methoxycarbonyl | 187 | 120 |
| isopropenyl | 196 | 138 |
| H | 187 | 135 |
| difluoromethyl | 194 | 140 |
| acetoxy | 208 | 115 |
| propynyl | 189 | 135 |
| vinyl | 190 | 132 |